Reactions found by calculation (electronic energies, gas phase; reactants and products apart; ±2 kJ/mol)

CC(C)(N)/C(=[N:1]\C)[OH:2]>>CC(C)(N)C([NH:1]C)=[O:2]
broken O2–H3; formed N1–H3
activation energy 123 kJ/mol, ΔE = -88 kJ/mol

---

O=[C:1](C(F)(F)F)[C:2](=O)[N+:3](=O)[O-]>>O=[C:1](C(F)(F)F)[N+:3](=O)[O-].[O+]#[C-:2]
broken C1–C2, C2–N3; formed C1–N3
activation energy 138 kJ/mol, ΔE = -9 kJ/mol

---

CO[C:1](C)=[C:2]=O.[ClH:3]>>CO[CH:1](C)[C:2](=O)[Cl:3]
broken Cl3–H4; formed C1–H4, C2–Cl3
activation energy 54 kJ/mol, ΔE = -158 kJ/mol

CO[C:1](C)=[C:2]=O.[ClH:3]>>CO[CH:1](C)[Cl:3].[O+]#[C-:2]
broken C1–C2, Cl3–H4; formed C1–Cl3, C1–H4
activation energy 72 kJ/mol, ΔE = -134 kJ/mol

COC(C)=[C:1]=[O:2].[ClH:3]>>CO/C(C)=[C:1](/[OH:2])[Cl:3]
broken Cl3–H4; formed C1–Cl3, O2–H4
activation energy 137 kJ/mol, ΔE = -74 kJ/mol